Calculated relative energies of isomers, eV (electronic energies, gas phase; best shapes found; ±0.04 eV)

O=CCOP(=O)(O)OP(=O)(O)O  0.00
O=P(O)(O)OP(=O)(O)O/C=C\O  0.53
O=CCOP(=O)([O-])O[P+](O)(O)O  0.68